Calculated barriers (gas phase, no zero-point energy; closed-shell steps only; from a machine-learned potential, ±0.6 kcal/mol)

CCC[CH2:1][P:2](C(C)C)[OH:3] → CCC/[CH:1]=[P:2]/C(C)C.[OH2:3] (loss of water): broken C1-H4, P2-O3; formed O3-H4; activation energy 66.8 kcal/mol

CCC[CH2:1][P:2](C(C)C)[OH:3] → CC(C)[P:2]=[O:3].CCC[CH3:1] (fragmentation): broken C1-P2, O3-H4; formed C1-H4; activation energy 70.8 kcal/mol

CCCC[P:1]([OH:2])[CH:3](C)C → CCCC[P:1]=[O:2].C[CH2:3]C (fragmentation): broken P1-C3, O2-H4; formed C3-H4; activation energy 71.4 kcal/mol

---

C/C=C1\OCCC1[CH2:1][NH:2][OH:3] → C/C=C1\OCCC1[CH:1]=[NH:2].[OH2:3] (loss of water): broken C1-H4, N2-O3; formed O3-H4; activation energy 61.0 kcal/mol

C/[CH:1]=C1\O[CH2:2]CC1CNO → C[CH2:1]C1=[O+][CH-:2]CC1CNO ([1,4] hydrogen shift): broken C2-H3; formed C1-H3; activation energy 85.1 kcal/mol